Reactions found by calculation (gas phase, electronic energies; reactants and products apart; closed-shell steps only; machine-learned potential)

CC1(C)[O:1][NH:2][C:3](=N)[CH:4]1[NH2:5] → CC(C)([OH:1])[CH:4]=[NH:5].N=[C:3]=[NH:2] (fragmentation): broken O1-N2, C3-C4, N5-H6; formed O1-H6; ΔE = -11 ± 1 kcal/mol   Ea = 57 ± 1 kcal/mol

C[C:1]1([CH3:2])C(N)C(=N)N[O:3]1 → C[C:1](C(N)C(=N)N[OH:3])=[CH2:2] (rearrangement): broken C1-O3, C2-H4; formed O3-H4; ΔE = 11 ± 1 kcal/mol   Ea = 65 ± 1 kcal/mol

C[C:2]1([CH3:1])C(N)C(=N)[NH:4][O:3]1 → C[C@:2]1([O:3][CH3:1])[C@@H](N)C(=N)[NH:4]1 (rearrangement): broken C1-C2, O3-N4; formed C1-O3, C2-N4; ΔE = -11 ± 1 kcal/mol   Ea = 90 ± 1 kcal/mol

* * *

N=C1[C@H:1](N)[C@@H:2]1C=S → N=C([CH:1]=[NH2+])/[CH:2]=C/[S-] (ring opening): broken C1-C2; ΔE = -9 ± 2 kcal/mol   Ea = 4 ± 1 kcal/mol

N[C@H]1[C:2](=[NH:1])[C@H:3]1C=[S:4] → NC([C:2]#[N:1])/[CH:3]=C/[SH:4] (rearrangement): broken N1-H5, C2-C3; formed S4-H5; ΔE = -33 ± 1 kcal/mol   Ea = 18 ± 1 kcal/mol

N=C1[C@H:1]([NH2:2])[C@@H:3]1C=[S:4] → N=C([CH:1]=[NH:2])/[CH:3]=C/[SH:4] (rearrangement): broken C1-C3, N2-H5; formed S4-H5; ΔE = -27 ± 1 kcal/mol   Ea = 28 ± 1 kcal/mol

N=[C:1]1[C@H](N)[C@@H:2]1[CH:3]=S → N=[CH:1]C(N)[CH:2]=[C:3]=S (rearrangement): broken C1-C2, C3-H4; formed C1-H4; ΔE = -16 ± 1 kcal/mol   Ea = 32 ± 1 kcal/mol

* * *

N#CC[N+](O[BH3-:2])=[O:1] → N#CCN(O[BH2:2])[OH:1] ([1,4] hydrogen shift): broken B2-H3; formed O1-H3; ΔE = -41 ± 1 kcal/mol   Ea = 21 ± 1 kcal/mol

* * *

Cl[C@H]1[PH:1][C@@H:2]1Br.N#C[CH:4]=[C:3]=CO → N#C[C@@H:4]1[PH:1][C@H](Cl)[C@@H:2](Br)/[C:3]1=C\O (two become one): broken P1-C2; formed P1-C4, C2-C3; ΔE = -64 ± 1 kcal/mol   Ea = 47 ± 2 kcal/mol

Cl[C@@H]1[C@@H](Br)[PH:1]1.N#[C:4][CH:3]=C=[CH:2]O → N#[CH:4].O[C@H:2](C#[CH:3])[P:1]1[C@H](Cl)[C@H]1Br (exchange): broken P1-H5, C3-C4; formed P1-C2, H5-C4; ΔE = 5 ± 1 kcal/mol   Ea = 55 ± 2 kcal/mol